Computed reactions, easiest found (electronic energies, gas phase; products apart; machine-learned potential, ±0.7 kcal/mol)

[SiH3]C[C@@]1([SiH3])[C@H]2[C@H](Cl)[C@@H]21
→ [SiH3]C/C([SiH3])=C/C=C/Cl: activation energy 37 kcal/mol; ΔE -30 kcal/mol
→ [SiH3]C/C([SiH3])=C\C=C\Cl: activation energy 46 kcal/mol; ΔE -31 kcal/mol


C#CC(Cl)(/N=C/O)ONC
→ C#CC(Cl)(NC=O)ONC: activation energy 36 kcal/mol; ΔE -8 kcal/mol
→ C=C=C(Cl)/N=C/O.CN=O: activation energy 43 kcal/mol; ΔE 16 kcal/mol
→ C#CC(O)(Cl)/N=C/O.C=N: activation energy 58 kcal/mol; ΔE -19 kcal/mol
→ C=C1N(C=O)C1(Cl)ONC: activation energy 59 kcal/mol; ΔE 2 kcal/mol